Computed reactions, easiest found (gas phase, no zero-point energy; reactants and products apart; closed-shell steps only; machine-learned potential)

**C/N=C(\S)NS.Fn1cccc1**

| product | barrier (kcal/mol) | reaction energy (kcal/mol) | kind |
|---|---|---|---|
| CN(C(=S)NS)C1C=CN(F)C1 | 25.8 ± 0.8 | -14.2 ± 0.8 | addition |
| C/N=C(/NS)SC1C=CCN1F | 26.4 ± 0.9 | -10.6 ± 0.8 | addition |
| C=N[C@](S)(NS)[C@@H]1C=CN(F)C1 | 46.2 ± 0.8 | -1.4 ± 0.8 | addition |
| C=N[C@](S)(NS)[C@@H]1CC=CN1F | 46.9 ± 0.8 | -3.0 ± 0.8 | addition |

* * *

**CC=C=CCS.CS/N=C(/C)Cl**

| product | barrier (kcal/mol) | reaction energy (kcal/mol) | kind |
|---|---|---|---|
| CC=C=CCS/C(C)=N\SC.Cl | 37.6 ± 0.8 | -3.2 ± 0.8 |  |
| C=C(Cl)N(SC)C(/C=C\C)CS | 39.6 ± 0.9 | -13.5 ± 0.8 | addition |
| CC#C[C@H](CS)[C@@](C)(Cl)NSC | 42.0 ± 0.8 | -16.1 ± 0.8 | addition |
| CC#C[C@H](CS)N(SC)[C@H](C)Cl | 49.2 ± 2.2 | -8.4 ± 0.8 | addition |

* * *

**C[C@@H](F)[C@H](C)NO**

| product | barrier (kcal/mol) | reaction energy (kcal/mol) | kind |
|---|---|---|---|
| C=CC(C)NO.F | 60.6 ± 0.5 | +16.5 ± 0.5 | loss of hydrogen fluoride |
| CC(=N)C(C)F.O | 61.2 ± 0.5 | -27.3 ± 0.5 | loss of water |
| C/C=C(/C)NO.F | 66.0 ± 0.5 | +12.9 ± 0.5 | loss of hydrogen fluoride |
| C=CC(C)F.NO | 71.2 ± 0.5 | +23.7 ± 0.5 |  |

* * *

**C[C@H]1C[C@@](S)(N(C)C)O1**

| product | barrier (kcal/mol) | reaction energy (kcal/mol) | kind |
|---|---|---|---|
| C[C@H]1C[C@@]([S-])([NH+](C)C)O1 | 27.9 ± 0.7 | +14.3 ± 0.6 | [1,3] hydrogen shift |
| CC(O)CC(=S)N(C)C | 28.0 ± 0.6 | -22.7 ± 0.7 |  |
| C=CC.CN(C)C(=O)S | 49.0 ± 0.6 | -9.9 ± 0.6 | retro-[2+2] cycloaddition |
| CC(C)OC(=S)N(C)C | 70.3 ± 0.6 | -26.3 ± 0.7 |  |

* * *

**C=C1[SiH2]CC(=O)CN1C**

| product | barrier (kcal/mol) | reaction energy (kcal/mol) | kind |
|---|---|---|---|
| C=C1CN(C)C(=C)[SiH2]O1 | 37.0 ± 0.7 | -9.9 ± 0.6 | [1,3] shift of a group |
| C=C1C[SiH2]/C(=N/C)CO1 | 59.4 ± 0.6 | +19.3 ± 0.6 | [3,3] sigmatropic shift |
| C=NC(=C)[SiH2]CC(=C)O | 61.1 ± 0.6 | +21.1 ± 0.6 |  |
| C=[SiH]C(=C)N(C)CC=O | 71.7 ± 0.6 | +43.2 ± 0.6 |  |
| CN1CC(=O)C[Si@H]2C[C@@H]12 | 79.0 ± 2.1 | +16.8 ± 0.6 |  |

* * *

**CB1NC=C(Cl)C1=C=O**

| product | barrier (kcal/mol) | reaction energy (kcal/mol) | kind |
|---|---|---|---|
| C[BH-]1N=CC(Cl)=C1C#[O+] | 62.6 ± 0.6 | +52.4 ± 0.7 | [1,2] hydrogen shift |
| C[B-]1=NCC(Cl)=C1C#[O+] | 73.9 ± 0.7 | +51.8 ± 0.6 | [1,2] hydrogen shift |
| C=[B-]1NCC(Cl)=C1C#[O+] | 105.0 ± 0.6 | +59.4 ± 2.1 | [1,4] hydrogen shift |